Easiest reactions found, calculated (gas phase, no zero-point energy; reactants and products apart; closed-shell steps only; from a machine-learned potential)

reactant: C[BH-](Br)C1CCC(C)OC1=[OH+]
product: Br.CB[C@H]1CC[C@H](C)OC1=O
reaction energy: +23.2 ± 0.8 kcal/mol
barrier: 22.3 ± 0.8 kcal/mol

reactant: C[BH-](Br)C1CCC(C)OC1=[OH+]
product: C[C@H]1CC[C@H](BBr)[C@@](C)(O)O1
reaction energy: +0.9 ± 0.8 kcal/mol
barrier: 44.0 ± 0.8 kcal/mol

reactant: C[BH-](Br)C1CCC(C)OC1=[OH+]
product: C[BH-](Br)C(C#[O+])CCC(C)O
reaction energy: +18.3 ± 0.8 kcal/mol
barrier: 52.4 ± 0.8 kcal/mol

reactant: [O-]/[O+]=C\c1ccccc1
product: C1=CC2=COOC2C=C1
reaction energy: +1.3 ± 0.4 kcal/mol
barrier: 24.0 ± 0.4 kcal/mol

reactant: [O-]/[O+]=C\c1ccccc1
product: O=C[C@]12C=CC=C[C@H]1O2
reaction energy: -46.2 ± 0.4 kcal/mol
barrier: 55.3 ± 2.0 kcal/mol

reactant: BC(=C=O)CC.C=CCCCF
product: CCC(BCCCCCF)=C=O
reaction energy: -31.0 ± 0.8 kcal/mol
barrier: 7.4 ± 0.9 kcal/mol

reactant: BC(=C=O)CC.C=CCCCF
product: B[C@](C=O)(CC)[C@H](F)CCC=C
reaction energy: -3.0 ± 0.8 kcal/mol
barrier: 67.9 ± 0.8 kcal/mol

reactant: N=NC/C(N)=C\O
product: NN1CC1(N)C=O
reaction energy: +6.3 ± 0.5 kcal/mol
barrier: 16.7 ± 0.5 kcal/mol

reactant: N=NC/C(N)=C\O
product: C=C(N)CO.N#N
reaction energy: -54.5 ± 0.5 kcal/mol
barrier: 17.1 ± 0.5 kcal/mol

reactant: N=NC/C(N)=C\O
product: N/N=C\C(N)C=O
reaction energy: -8.6 ± 0.5 kcal/mol
barrier: 40.9 ± 0.5 kcal/mol

reactant: N=NC/C(N)=C\O
product: N/N=C/C(N)=C\O
reaction energy: -11.7 ± 0.5 kcal/mol
barrier: 65.7 ± 0.5 kcal/mol

reactant: C/C=N/N(CC)C(=N)C#CS
product: CCN1NC(C)C(=C=S)C1=N
reaction energy: -26.5 ± 0.8 kcal/mol
barrier: 30.2 ± 0.8 kcal/mol

reactant: NOC(=O)[SiH2]CO
product: NO[SiH2]CO.[C-]#[O+]
reaction energy: -10.6 ± 0.5 kcal/mol
barrier: 35.4 ± 0.5 kcal/mol

reactant: NOC(=O)[SiH2]CO
product: NOC(=O)[SiH]1CO1.[H][H]
reaction energy: +23.8 ± 0.5 kcal/mol
barrier: 63.2 ± 0.5 kcal/mol

reactant: NOC(=O)[SiH2]CO
product: NO/C(O)=[SiH]/CO
reaction energy: +43.5 ± 0.5 kcal/mol
barrier: 66.6 ± 0.5 kcal/mol

reactant: CC(C)SC=S
product: C=CC.S=CS
reaction energy: +25.1 ± 0.4 kcal/mol
barrier: 44.8 ± 0.4 kcal/mol

reactant: CC(C)SC=S
product: C[C@H]1C[C@@H](S)S1
reaction energy: +2.8 ± 0.4 kcal/mol
barrier: 78.1 ± 0.4 kcal/mol

reactant: CC(C)C1CCC=C1CCO
product: C=C1CCCC1C(C)C.C=O
reaction energy: +22.1 ± 0.4 kcal/mol
barrier: 46.2 ± 0.5 kcal/mol

reactant: CC(C)C1CCC=C1CCO
product: CC(C)[C@H]1CCC[C@H]1CC=O
reaction energy: -6.9 ± 0.4 kcal/mol
barrier: 85.1 ± 2.1 kcal/mol

reactant: CC(C)C1CCC=C1CCO
product: C=O.CC1=CCCC1C(C)C
reaction energy: +18.6 ± 0.4 kcal/mol
barrier: 92.7 ± 0.5 kcal/mol

reactant: CC(C)C1CCC=C1CCO
product: C=C/C(CCO)=C(\C)C(C)C
reaction energy: +16.5 ± 0.5 kcal/mol
barrier: 94.2 ± 2.0 kcal/mol

reactant: COC/C=[O+]/[O-]
product: COCC1OO1
reaction energy: -26.9 ± 0.3 kcal/mol
barrier: 17.0 ± 0.3 kcal/mol

reactant: COC/C=[O+]/[O-]
product: OOC1COC1
reaction energy: -25.3 ± 0.2 kcal/mol
barrier: 41.2 ± 0.3 kcal/mol

reactant: C=C(C)C1=CCCC1SC
product: C=C(C)C1=CCCC1.C=S
reaction energy: +27.3 ± 0.7 kcal/mol
barrier: 46.3 ± 0.7 kcal/mol

reactant: C=C(C)C1=CCCC1SC
product: C=C(C)[C@]12CC[C@H]1[C@H]2SC
reaction energy: +31.6 ± 0.7 kcal/mol
barrier: 89.2 ± 2.1 kcal/mol

reactant: [O-]/[O+]=C\C1CC1
product: C1CC1C1OO1
reaction energy: -22.1 ± 0.3 kcal/mol
barrier: 22.6 ± 0.3 kcal/mol

reactant: [O-]/[O+]=C\C1CC1
product: OOC=C1CC1
reaction energy: -7.4 ± 0.3 kcal/mol
barrier: 23.6 ± 0.2 kcal/mol

reactant: [O-]/[O+]=C\C1CC1
product: C1=COOCC1
reaction energy: -39.9 ± 0.2 kcal/mol
barrier: 26.1 ± 0.3 kcal/mol

reactant: [O-]/[O+]=C\C1CC1
product: C=CC=O.C=O
reaction energy: -74.2 ± 0.2 kcal/mol
barrier: 47.1 ± 0.2 kcal/mol

reactant: [O-]/[O+]=C\C1CC1
product: C1OO[C@H]2C[C@@H]12
reaction energy: -28.2 ± 0.3 kcal/mol
barrier: 49.1 ± 0.2 kcal/mol

reactant: [O-]/[O+]=C\C1CC1
product: C1=COO1.C=C
reaction energy: +11.7 ± 0.3 kcal/mol
barrier: 55.9 ± 0.2 kcal/mol

reactant: C[Si](C)(C)C1C=CCC1
product: C1=CCC=C1.C[SiH](C)C
reaction energy: +26.6 ± 0.6 kcal/mol
barrier: 59.3 ± 0.7 kcal/mol

reactant: C[Si](C)(C)C1C=CCC1
product: C1=CCCC1.C=[Si](C)C
reaction energy: +52.9 ± 0.6 kcal/mol
barrier: 62.9 ± 0.6 kcal/mol

reactant: C[Si](C)(C)C1C=CCC1
product: C.C=[Si](C)C1C=CCC1
reaction energy: +52.2 ± 0.6 kcal/mol
barrier: 93.4 ± 0.6 kcal/mol

reactant: C[Si](C)(C)C1C=CCC1
product: C[C@H]1[C@@H]2CC[C@H]1[Si]2(C)C
reaction energy: +17.5 ± 0.6 kcal/mol
barrier: 104.4 ± 0.8 kcal/mol